Calculated relative energies of isomers, kcal/mol (gas phase, no zero-point energy; best shapes found; ±0.3 kcal/mol)

| isomer | energy |
|---|---|
| C#CCC1C=CC=C1 | 0.0 |
| C#C/C=C\C1C=CC1 | 26.3 |
| C#CC/C=C1/C=CC1 | 27.7 |
| C#CC[C@@H]1[C@@H]2C=C[C@@H]21 | 46.8 |
| C#CCCC1=CC=C1 | 61.7 |

| isomer | energy |
|---|---|
| FC/C=[NH+]\[B-](F)(F)F | 0.0 |
| FB(F)NCC(F)F | 8.0 |
| FCC(F)NB(F)F | 11.5 |